Calculated barriers (gas phase, no zero-point energy; relative to separate molecules; closed-shell steps only; machine-learned potential)

CCC[C@H](C)[C@@H:1]([CH3:2])[NH:3]C → CCCC(C)[CH:1]=[CH2:2].C[NH2:3] (loss of methylamine): broken C1–N3, C2–H4; formed N3–H4; barrier 69.1 ± 0.6 kcal/mol

CC(=O)[CH:3]([N:2](C)C=[CH2:1])[NH:4]C → C/[N:2]=C/[CH3:1].CC(=O)/[CH:3]=[N:4]/C (fragmentation): broken N2–C3, N4–H5; formed C1–H5; barrier 39.6 ± 0.7 kcal/mol

C=CN(C)C([NH:1]C)[C:2](C)=[O:3] → C=CN(C)[C@H]1[N:1](C)[C@:2]1(C)[OH:3] (rearrangement): broken N1–H4; formed N1–C2, O3–H4; barrier 63.8 ± 0.7 kcal/mol

SC(C[CH:3]=[S:4])C(=[CH2:1])[CH2:2]OCl → S[C@@H]1C[C@@H:3]([SH:4])[CH2:1]/C1=[CH:2]\OCl (rearrangement): broken C2–H5; formed C1–C3, S4–H5; barrier 31.8 ± 0.7 kcal/mol

SC(C[CH:3]=[S:4])C(=[CH2:1])[CH2:2]OCl → S[C@@H]1C[C@H:3]([SH:4])[CH2:1]/C1=[CH:2]\OCl (rearrangement): broken C2–H5; formed C1–C3, S4–H5; barrier 34.7 ± 0.7 kcal/mol

S[CH:2](C[CH:3]=[S:4])C(COCl)=[CH2:1] → S[C:2]1=C(COCl)[CH2:1][S:4][CH2:3]C1 (rearrangement): broken C2–H5; formed C1–S4, C3–H5; barrier 48.2 ± 0.7 kcal/mol

CCN(C)[CH:2]([BH2:1])[CH3:3] → CC/[N+](C)=[CH:2]/[CH2:3][BH3-:1] (rearrangement): broken B1–C2, C3–H4; formed B1–C3, B1–H4; barrier 20.1 ± 0.5 kcal/mol

CCN([CH:2](C)[BH2:1])[CH3:3] → CCN([CH2:2]C)[CH2:3][BH2:1] (rearrangement): broken B1–C2, C3–H4; formed B1–C3, C2–H4; barrier 65.2 ± 0.5 kcal/mol

N#Cc1n[cH:1][nH:2]c1F → N#CC1=N[CH2:1][N:2]=C1F ([1,5] hydrogen shift): broken N2–H3; formed C1–H3; barrier 51.3 ± 0.6 kcal/mol

N#Cc1nc[nH:1][c:2]1F → N#CC1=NC=[N:1][CH:2]1F ([1,5] hydrogen shift): broken N1–H3; formed C2–H3; barrier 57.4 ± 0.6 kcal/mol

Fc1[nH]cn[c:3]1[C:2]#[N:1] → Fc1[nH]cn[c:3]1[N+:1]#[C-:2] ([1,2] shift of a group): broken C2–C3; formed N1–C3; barrier 60.3 ± 0.6 kcal/mol

Fc1c(C#[N:1])nc[nH:2]1 → FC1=[N:2]C=NC1=C=[NH:1] ([1,5] hydrogen shift): broken N2–H3; formed N1–H3; barrier 117.4 ± 0.6 kcal/mol

ClOC[CH:4]=[O:3].N=C1C/[C:2]1=C/[CH3:1] → N=C1C[C@:2]1(C=[CH2:1])[C@@H:4](COCl)[OH:3] (addition): broken C1–H5; formed C2–C4, H5–O3; barrier 25.4 ± 0.8 kcal/mol

C/[CH:1]=C1/CC1=[NH:2].O=[CH:3]COCl → C[CH:1](C1=C([NH2:2])C1)[C:3](=O)COCl (addition): broken C3–H4; formed C1–C3, N2–H4; barrier 44.4 ± 0.8 kcal/mol

C[CH:4]1NCC[N:3]1[NH:2]C#[CH:1] → C(=[CH2:1])=[NH:2].C[C:4]1=[N:3]CCN1 (fragmentation): broken N2–N3, C4–H5; formed C1–H5; barrier 34.3 ± 0.6 kcal/mol

CC1NC[CH2:4][N:3]1[NH:2]C#[CH:1] → C(=[CH2:1])=[NH:2].CC1NC[CH:4]=[N:3]1 (fragmentation): broken N2–N3, C4–H5; formed C1–H5; barrier 35.9 ± 0.6 kcal/mol

C[O:1][NH:2]/C(O)=C\[OH:3] → C[OH:1].OC(C=[O:3])=[NH:2] (loss of methanol): broken O1–N2, O3–H4; formed O1–H4; barrier 17.3 ± 0.5 kcal/mol

[BH2-:1]1[CH2:2][S+:3]1[CH3:4] → [BH2:1][CH3:4].[CH2:2]=[S:3] (fragmentation): broken B1–C2, B1–S3, S3–C4; formed B1–C4; barrier 45.5 ± 0.3 kcal/mol

C[S+:3]1[BH2-:1][CH2:2]1 → C[S:3][BH:1][CH3:2] (rearrangement): broken B1–H4, C2–S3; formed C2–H4; barrier 46.4 ± 0.3 kcal/mol

C[S+]1[BH2-:1][CH2:2]1 → C[S+]1[BH-:1]=[CH:2]1.[H:3][H:4] (loss of hydrogen): broken B1–H3, C2–H4; formed H3–H4; barrier 85.4 ± 0.3 kcal/mol

CC(C)[C:1](C#N)([NH2:2])[F:3] → CC(C)[C:1](C#N)=[NH:2].[FH:3] (loss of hydrogen fluoride): broken C1–F3, N2–H4; formed F3–H4; barrier 47.9 ± 0.6 kcal/mol

C[CH:1](C)[C:2](N)(C#N)[F:3] → C[C:1](C)=[C:2](N)C#N.[FH:3] (loss of hydrogen fluoride): broken C1–H4, C2–F3; formed F3–H4; barrier 51.2 ± 0.6 kcal/mol

CC(C)[C:1](F)([NH2:2])[C:3]#[N:4] → CC(C)[C:1](F)=[NH:2].[C-:3]#[NH+:4] (fragmentation): broken C1–C3, N2–H5; formed N4–H5; barrier 53.1 ± 0.6 kcal/mol

CC(=N/[C:2](=C/P)[O:1]C)[CH3:3] → CC(N=[C:2]=CP)=[CH2:3].C[OH:1] (loss of methanol): broken O1–C2, C3–H4; formed O1–H4; barrier 55.1 ± 0.6 kcal/mol

CON1[C@H](F)[CH2:1][C@@H:2]1[F:3] → CON1C(F)[CH:1]=[CH:2]1.[FH:3] (loss of hydrogen fluoride): broken C1–H4, C2–F3; formed F3–H4; barrier 58.1 ± 0.6 kcal/mol